Loss of hydrogen sulfide, calculated (gas phase, no zero-point energy; products apart; closed-shell steps only)

barrier, reaction energy in kcal/mol
CC(C)(C)CC(O)S | CC(C)(C)CC=O.S | 46.3 ± 0.6 | +11.1 ± 0.6
C[Si@@H](N)[C@](C)(O)S | CC(=O)[SiH](C)N.S | 48.3 ± 0.5 | +14.1 ± 0.5
CC[C@@H](Cl)[C@H](S)PBr | CCC(Cl)/C=P\Br.S | 53.9 ± 0.6 | +16.7 ± 0.6
COC(S)NC=O | CO/C=N/C=O.S | 61.5 ± 0.5 | +14.3 ± 0.5
C[C@@]1(S)CC[C@]1(N)CO | C=C1CCC1(N)CO.S | 70.6 ± 0.7 | +23.9 ± 0.6
CPC(S)CCN | CP/C=C/CN.S | 71.3 ± 2.1 | +20.5 ± 0.5